Calculated barriers (gas phase, electronic energies)

Reactions of NP(Cl)N1CCOC1

| product | barrier (kcal/mol) |
|---|---|
| Cl.N=PN1CCOC1 | 32.7 ± 0.6 |
| C1=NCOC1.NPCl | 69.2 ± 0.6 |
| C=CN(CO)P(N)Cl | 85.1 ± 0.6 |


Reactions of C=NC(=C=S)CC

| product | barrier (kcal/mol) |
|---|---|
| CCC1=NCC1=S | 27.5 ± 0.5 |
| C=NC1(C=S)CC1 | 46.6 ± 2.1 |
| C=C.C=NC#CS | 58.0 ± 0.5 |
| C/N=C1/C(=S)C1C | 62.8 ± 2.1 |
| C=C.CN=C=C=S | 66.6 ± 0.5 |
| C=NC(=C)C(C)=S | 78.2 ± 0.5 |


Reactions of ClC12CCCN1O2

| product | barrier (kcal/mol) |
|---|---|
| O=C1CCCN1Cl | 38.5 ± 2.1 |
| N=CCCC(=O)Cl | 43.2 ± 0.5 |
| OC1(Cl)CCC=N1 | 48.3 ± 0.5 |


Reactions of O=N/C(SF)=C1\OCC1F

| product | barrier (kcal/mol) |
|---|---|
| F[C@H]1CO[C@@]1(F)C1=NOS1 | 26.6 ± 0.7 |
| F.FC1=C(C2=NOS2)OC1 | 37.8 ± 0.7 |
| F.O=NC(=S)C1=C(F)CO1 | 56.6 ± 2.1 |
| F/C=C1/OCON=C1SF | 57.3 ± 2.1 |